Computed barriers for different R in [R]CS with furan (addition) (electronic energies, gas phase; relative to separate molecules; lowest routes found; machine-learned potential, ±0.7 kcal/mol)

R = hydroxy: OCS.c1ccoc1 → OCSC1C=COC1

| R | barrier relative to R = H (kcal/mol) | reaction energy (kcal/mol) |
|---|---|---|
| H | 0.0 | -5.6 |
| hydroxy | -0.9 | -4.0 |
| mercapto | -1.5 | -4.8 |
| dimethylphosphino | -0.9 | -5.3 |
| acetyl | -1.4 | -5.8 |
| isopropyl | 0.3 | -4.8 |
| aminomethyl | 1.1 | -3.1 |
(R = H: 45.8 kcal/mol)